Retro-[4+2] cycloaddition, calculated (electronic energies, gas phase; products apart; closed-shell steps only)

(barrier, reaction energy; kcal/mol)
CC12OC[SiH2]C1=C2F → C=O.CC1=C(F)C1=[SiH2]: 42.0 ± 0.6, 44.5 ± 0.6
CC1=C=C(C)N(S)NC1 → C=N.CC#C/C(C)=N/S: 24.1 ± 0.6, -12.1 ± 0.6
OC1=CN(CNS)OCO1 → C=O.O=C(O)/C=N/CNS: 8.8 ± 0.7, -31.9 ± 0.7
C[SiH2]C1CON=C(C)O1 → C=C[SiH2]C.CC(=O)N=O: 57.8 ± 0.7, 35.6 ± 2.1
CC1=CC[C@@H](C)C[C@H]1C → C=C/C(C)=C/C.C=CC: 67.2 ± 0.4, 43.4 ± 0.4
CC1=C=NCNC1O → C/C(C#N)=C/O.C=N: 10.1 ± 0.6, -22.4 ± 0.6
COC1=C=C(C)CCO1 → C=C(C)C#COC.C=O: 46.9 ± 0.4, 25.8 ± 0.4
OC1=CN(CNS)OCO1 → C=O.O=C(O)/C=N\CNS: 20.1 ± 0.7, -30.1 ± 0.7
CC1=C=NCNC1O → C=NC#CC.N=CO: 29.9 ± 0.6, 7.8 ± 0.6
CC1=NCC(/C=C\Cl)ON1 → C=NC(C)=N.O=C/C=C\Cl: 31.2 ± 0.7, -6.9 ± 0.7
CCC1=C(C)CCCN1C → C=C.C=C(C)/C(CC)=N/C: 60.3 ± 0.7, 34.7 ± 0.7